Loss of hydrogen fluoride, calculated (electronic energies, gas phase; closed-shell steps only; from a machine-learned potential, ±0.6 kcal/mol)

barrier in kcal/mol
- CC1(F)NCN1N=O → CC1=NCN1N=O.F: 41.5
- CC(=O)C(F)/C(F)=C\O → CC(=O)/C=C(/F)C=O.F: 35.8
- CCC(C)(F)CN → C/C=C(/C)CN.F: 58.5
- C/N=C(\S)[C@H](CSC)[C@@H](O)F → C/N=C(S)/C(=C/O)CSC.F: 57.5
- FC(C[SiH3])(CS)N[SiH3] → F.[SiH3]C/C(CS)=N\[SiH3]: 42.9
- CCC(C)(F)CN → CC/C(C)=C/N.F: 57.8
- CC(C)(F)OCCO → C=C(C)OCCO.F: 41.5
- CCOC(CCl)C(=N)F → F.N=C1CCOC1CCl: 81.7
- C=C(CC)OC(=O)C(=C)F → C#CC(=O)OC(=C)CC.F: 83.3
- CC[C@H](C)[C@@H](NF)[C@H](O)F → CC[C@H](C)C(=N)[C@H](O)F.F: 48.9
- CC1(F)COC(F)=N1 → Cc1coc(F)n1.F: 52.1
- N[C@H](F)[C@H]1CCSO1 → F.N=CC1CCSO1: 45.6
- CCC(N)(F)P1OS1 → CCC(=N)P1OS1.F: 44.8
- C[C@H]1OCC[C@](C)(F)O1 → C=C1CCOC(C)O1.F: 56.7
- C=C(F)C(C)CP → C#CC(C)CP.F: 73.7